Calculated reactions, lowest barriers found (gas phase, electronic energies; reactants and products apart; closed-shell steps only; ±0.6 kcal/mol)

reactant: CCC(C)=N.CNC
product: CCC(C)(N)N(C)C
barrier: 41.3 kcal/mol
reaction energy: -12.6 kcal/mol

reactant: CCC(C)=N.CNC
product: C.CCC(=N)N(C)C
barrier: 69.5 kcal/mol
reaction energy: -8.5 kcal/mol

reactant: CCC(C)=N.CNC
product: CCC(C)(NC)NC
barrier: 74.6 kcal/mol
reaction energy: -10.5 kcal/mol

* * *

reactant: CBC.CC(=N)CF
product: CB(C)F.CC(C)=N
barrier: 45.7 kcal/mol
reaction energy: -58.2 kcal/mol

* * *

reactant: CBC.CC(=N)CC#N
product: CB(C)C(=N)CC(C)=N
barrier: 32.2 kcal/mol
reaction energy: -13.4 kcal/mol

* * *

reactant: CCO.N=CCC(F)F
product: CCOC(N)CC(F)F
barrier: 42.2 kcal/mol
reaction energy: -18.8 kcal/mol

reactant: CCO.N=CCC(F)F
product: C[CH-][OH+]C(N)CC(F)F
barrier: 67.5 kcal/mol
reaction energy: +65.3 kcal/mol

reactant: CCO.N=CCC(F)F
product: CC(F)F.CCOC=N
barrier: 81.0 kcal/mol
reaction energy: -8.4 kcal/mol

* * *

reactant: CCO.N#CCCC=N
product: CCOC(=N)CCC=N
barrier: 55.6 kcal/mol
reaction energy: -12.0 kcal/mol

reactant: CCO.N#CCCC=N
product: CCNC(O)CCC#N
barrier: 81.0 kcal/mol
reaction energy: -18.3 kcal/mol

reactant: CCO.N#CCCC=N
product: C[C@@H](O)[C@H](N)CCC#N
barrier: 88.5 kcal/mol
reaction energy: -21.9 kcal/mol

* * *

reactant: CCO.N=CCBr
product: CCOC(N)CBr
barrier: 41.3 kcal/mol
reaction energy: -18.2 kcal/mol

reactant: CCO.N=CCBr
product: Br.CCOCC=N
barrier: 54.3 kcal/mol
reaction energy: +4.1 kcal/mol